Computed barriers and reaction energies (gas phase, no zero-point energy; reactants and products apart; ±0.7 kcal/mol)

[N-]=[N+]=NCC[C:1]#[N:2].[O+](=[CH2:3])[O-:4] → [N-]=[N+]=NCC[C:1]1=[N:2][CH2:3]O[O:4]1 ([3+2] cycloaddition): formed C1–O4, N2–C3; energy change -56.7 kcal/mol   Ea = -4.0 kcal/mol

N#CCCN=[N+:1]=[N-:2].[O+](=[CH2:3])[O-:4] → N#CCC/N=[N+:1]1/[N-:2][CH2:3]O[O:4]1 ([3+2] cycloaddition): formed N1–O4, N2–C3; energy change -9.6 kcal/mol   Ea = 4.5 kcal/mol

C=[O+:2][O-:3].N#CC[CH2:1]N=[N+]=[N-] → C=[O:2].N#CC[CH:1](N=[N+]=[N-])[OH:3] (exchange): broken C1–H4, O2–O3; formed C1–O3, H4–O3; energy change -94.3 kcal/mol   Ea = 16.0 kcal/mol

CCCO[C:2](O)([BH2:1])[CH3:3] → CCC/[O+]=[C:2](\O)[CH2:3][BH3-:1] (rearrangement): broken B1–C2, C3–H4; formed B1–C3, B1–H4; energy change 13.1 kcal/mol   Ea = 27.0 kcal/mol

CC[CH2:4][O:3][C:2](C)(O)[BH2:1] → CC[CH:4]=[O:3].C[CH:2](O)[BH2:1] (fragmentation): broken B1–H5, C2–O3, C4–H6; formed B1–H6, C2–H5; energy change 10.7 kcal/mol   Ea = 31.7 kcal/mol